Addition: 6 computed examples (gas phase, electronic energies; relative to separate molecules; closed-shell steps only; machine-learned potential)

(barrier, reaction energy; kJ/mol)
NN.O=C1C=C([SiH3])C(=O)N1 → NNC1(O)C=C([SiH3])C(=O)N1: 151 ± 3, -19 ± 3
CC(=O)O.N=C=NCC(F)F → CC(O)OC(=N)/N=C/C(F)F: 223 ± 3, 14 ± 3
CC(=O)O.O=C1C=C(Cl)C(=O)N1 → CC(=O)O[C@H]1C(=O)NC(=O)[C@@H]1Cl: 144 ± 4, -49 ± 4
N=C=NCF.P → FC/N=C\NP: 237 ± 2, -100 ± 2
C1=CCC=C1.CS(=O)(=O)CN=C=N → CS(=O)(=CN=C=N)OC1C=CCC1: 242 ± 4, 139 ± 4
C=CN(C)C.CN=C=N → CN=C=NCCN(C)C: 273 ± 3, -57 ± 3